Calculated reaction energies (gas phase, electronic energies; reactants and products apart; closed-shell steps only)

**C[C@H](O)[C@]1(Br)CC[C@H](O)S1**

| product | reaction energy (kJ/mol) | kind |
|---|---|---|
| C[C@H](O)[C@](S)(Br)CCC=O | 53 ± 3 |  |
| CC[C@](Br)(SC=O)[C@H](C)O | 49 ± 3 |  |
| C.O=C[C@]1(Br)CC[C@H](O)S1 | 63 ± 3 | loss of methane |


**NC(=O)CC(=O)OCCO**

| product | reaction energy (kJ/mol) | kind |
|---|---|---|
| NC(=O)CC1(O)OCCO1 | 18 ± 3 |  |
| N=C(O)CC(=O)OCCO | 59 ± 3 | [1,3] hydrogen shift |
| C=CO.NC(=O)CC(=O)O | 50 ± 3 |  |
| N/C(O)=C\C(=O)OCCO | 47 ± 3 | [1,3] hydrogen shift |
| O=C1CC(O)(OCCO)N1 | 119 ± 3 |  |
| NC(=O)/C=C(\O)OCCO | 42 ± 3 | [1,3] hydrogen shift |
| C=COC(=O)CC(N)=O.O | 54 ± 3 | loss of water |
| C=O.COC(=O)CC(N)=O | 86 ± 3 | loss of formaldehyde |


**CO[C@H](C)[C@@H](P)NN**

| product | reaction energy (kJ/mol) | kind |
|---|---|---|
| COC(C)C=N.NP | -52 ± 2 |  |
| COC(C)C(=N)P.N | -63 ± 2 | loss of ammonia |
| C/C=C(\P)NN.CO | 49 ± 2 | loss of methanol |
| C=CC(P)NN.CO | 86 ± 2 | loss of methanol |


**C#CCCC(=O)OC**

| product | reaction energy (kJ/mol) | kind |
|---|---|---|
| C=C=COC(=C)OC | 168 ± 1 | [3,3] sigmatropic shift |
| C#CC/C=C(/O)OC | 123 ± 1 | [1,3] hydrogen shift |
| C#CCC=C=O.CO | 184 ± 1 | loss of methanol |
| C=C1CC1C(=O)OC | 18 ± 1 |  |
| C#CC=C.CO[C]O | 302 ± 1 |  |
| COC1(O)C=C=CC1 | 245 ± 1 |  |
| C/C=C1/CCC(=O)O1 | -142 ± 1 |  |
| COC12CCC1=CO2 | 232 ± 1 |  |
| COC1CC=C=CO1 | 186 ± 1 |  |
| COC1=CC(=O)CC1 | -100 ± 1 |  |
| COC1=CCC=CO1 | 6 ± 2 |  |


**C=C(C)c1ccc(C#N)o1**

| product | reaction energy (kJ/mol) | kind |
|---|---|---|
| CC1=C2C=CC(C#N)(C1)O2 | 311 ± 3 | ring closure (ring of 5) |


**CNC(C)(C)/C=C/P**

| product | reaction energy (kJ/mol) | kind |
|---|---|---|
| C=N.CC(C)=CCP | 62 ± 2 |  |
| CNC(C)(C)C1CP1 | -20 ± 2 |  |
| C[NH2+]C(C)(C)/[C-]=C/P | 262 ± 2 | [1,3] hydrogen shift |
| CNC(C)(C)CC=P | -4 ± 2 | [1,3] hydrogen shift |
| CN1C(CP)C1(C)C | 28 ± 2 |  |
| C=CP.CN=C(C)C | 69 ± 2 |  |
| CC1(C)CC(P)CN1 | -76 ± 2 |  |


**COC(=O)COC(F)(F)F.F**

| product | reaction energy (kJ/mol) | kind |
|---|---|---|
| COC(O)(F)COC(F)(F)F | -4 ± 3 | addition |
| CO.O=C(F)COC(F)(F)F | 49 ± 3 |  |


**CC(Cl)C#CC1=NC1**

| product | reaction energy (kJ/mol) | kind |
|---|---|---|
| [C-]#[N+]CC#CC(C)Cl | -62 ± 2 |  |
| C=CC#CC1=NC1.Cl | 63 ± 2 | loss of hydrogen chloride |
| CC(Cl)=C=C=C1CN1 | 42 ± 2 | [1,5] hydrogen shift |
| ClC1CC1=C=C1CN1 | 99 ± 2 |  |